Isomers by computed energy, kcal/mol (electronic energies, gas phase; best shapes found; from a machine-learned potential, ±0.5 kcal/mol)

isomer,energy
CC(Br)PCO[SiH3],0
CC([SiH3])(Br)PCO,22
C=[PH](O)C(C)([SiH3])Br,22
CC([SiH3])=[PH](Br)CO,25